Lowest calculated barriers found (gas phase, electronic energies; reactants and products apart)

C=P.CC=O
1. C=COPC; Ea = 1.06 ± 0.02 eV, ΔE = -1.07 ± 0.02 eV
2. C=PC(C)O; Ea = 1.54 ± 0.02 eV, ΔE = -0.62 ± 0.02 eV
3. C=COCP; Ea = 1.57 ± 0.02 eV, ΔE = -0.20 ± 0.02 eV
4. C=POCC; Ea = 1.65 ± 0.02 eV, ΔE = -1.26 ± 0.02 eV
5. CC(=O)CP; Ea = 1.72 ± 0.02 eV, ΔE = -1.36 ± 0.02 eV
6. CC1OCP1; Ea = 1.73 ± 0.09 eV, ΔE = -0.34 ± 0.02 eV
7. CPC(C)=O; Ea = 2.01 ± 0.02 eV, ΔE = -1.41 ± 0.02 eV
8. C1COPC1; Ea = 2.51 ± 0.02 eV, ΔE = -1.77 ± 0.02 eV

* * *

C=P.O=CCB(O)O
1. CPO/C=C/B(O)O; Ea = 1.30 ± 0.02 eV, ΔE = -1.13 ± 0.02 eV
2. OB(O)/C=C\OCP; Ea = 1.38 ± 0.02 eV, ΔE = -0.28 ± 0.02 eV
3. OB(O)CC1CPO1; Ea = 1.39 ± 0.02 eV, ΔE = -1.06 ± 0.02 eV
4. CPOB(O)CC=O; Ea = 1.60 ± 0.02 eV, ΔE = -1.43 ± 0.02 eV
5. OB(O)/C=C/OCP; Ea = 1.69 ± 0.03 eV, ΔE = -0.27 ± 0.02 eV

* * *

C=P.CC(=O)c1ccc(N)cc1
1. CC1=C2C=CC(N)=CC2CPO1; Ea = 0.94 ± 0.04 eV, ΔE = -0.44 ± 0.04 eV
2. C=C(OPC)c1ccc(N)cc1; Ea = 1.00 ± 0.04 eV, ΔE = -0.87 ± 0.04 eV
3. C=Pc1ccc(N)cc1.CC=O; Ea = 2.93 ± 0.04 eV, ΔE = 0.15 ± 0.04 eV

* * *

C=P.O=CCOc1ccccc1
1. O=CCOC1=C[C@@H]2C=C[C@H]1CP2; Ea = 0.78 ± 0.04 eV, ΔE = -0.38 ± 0.04 eV
2. CPO/C=C/Oc1ccccc1; Ea = 1.04 ± 0.04 eV, ΔE = -1.12 ± 0.04 eV

* * *

C=P.O=CCc1ccc(C(F)(F)F)cc1
1. CPO/C=C/c1ccc(C(F)(F)F)cc1; Ea = 0.92 ± 0.05 eV, ΔE = -1.28 ± 0.05 eV
2. C=PC1(CC=O)C=CC(C(F)(F)F)=CC1; Ea = 2.35 ± 0.05 eV, ΔE = 0.40 ± 0.05 eV

* * *

C=P.CC(=O)CCl
1. CPO/C(C)=C/Cl; Ea = 1.00 ± 0.02 eV, ΔE = -1.02 ± 0.02 eV
2. C=C(CCl)OPC; Ea = 1.03 ± 0.02 eV, ΔE = -1.02 ± 0.02 eV
3. CC1(CCl)CPO1; Ea = 1.50 ± 0.02 eV, ΔE = -1.24 ± 0.02 eV
4. C=C(CCl)OCP; Ea = 1.52 ± 0.02 eV, ΔE = -0.15 ± 0.02 eV
5. C=C(C)OPCCl; Ea = 1.94 ± 0.09 eV, ΔE = -0.96 ± 0.02 eV

* * *

C=P.NCC=O
1. CPO/C=C\N; Ea = 1.00 ± 0.02 eV, ΔE = -1.30 ± 0.02 eV
2. N/C=C\OCP; Ea = 1.29 ± 0.02 eV, ΔE = -0.34 ± 0.02 eV
3. NCC1CPO1; Ea = 1.44 ± 0.02 eV, ΔE = -1.27 ± 0.02 eV
4. C=PC(O)CN; Ea = 1.52 ± 0.02 eV, ΔE = -0.73 ± 0.02 eV
5. C=POCCN; Ea = 1.62 ± 0.02 eV, ΔE = -1.27 ± 0.02 eV

* * *

CC=O.P
1. CC(O)P; Ea = 1.91 ± 0.01 eV, ΔE = -0.52 ± 0.01 eV
2. CCOP; Ea = 2.71 ± 0.01 eV, ΔE = -0.70 ± 0.01 eV
3. C.O=CP; Ea = 3.31 ± 0.01 eV, ΔE = 0.03 ± 0.01 eV
4. C=O.CP; Ea = 4.01 ± 0.02 eV, ΔE = 0.27 ± 0.01 eV